[1,2] shift of a group, calculated (electronic energies, gas phase; closed-shell steps only; ±0.7 kcal/mol)

(barrier, reaction energy; kcal/mol)
CBC(C)/C=C(\C)NC → C/[NH+]=C(C)/C=C/[BH-](C)C: 26.4, 25.9
CCSN(O)C(C)C(C)C → CC[N+](O)([S-])C(C)C(C)C: 73.1, 8.0
CS/C(C)=C\S → CC(C)([S-])C=[SH+]: 64.3, 41.5
CC(=O)OC1=CC(=O)OC1([O-])F → CC(=O)OC1(F)C=C([O-])OC1=O: 9.7, -3.8